Calculated reactions, lowest barriers found (electronic energies, gas phase; relative to separate molecules; products apart, ions in contact; closed-shell steps only; machine-learned potential)

From O=C=Cc1ccc(F)cc1.[CH2-][N+](C)=O

| product | reaction energy (kJ/mol) | barrier (kJ/mol) |
|---|---|---|
| CN1CO/C(=C\c2ccc(F)cc2)O1 | -106 ± 4 | 0 ± 4 |

From BCC(=O)CF.SP1COC1

| product | reaction energy (kJ/mol) | barrier (kJ/mol) |
|---|---|---|
| BCC(O)(CF)SP1COC1 | -42 ± 3 | 153 ± 3 |

From C/C=C(/N=N/C(=O)O)OC

| product | reaction energy (kJ/mol) | barrier (kJ/mol) |
|---|---|---|
| COC1=NN(C(=O)O)C1C | -44 ± 3 | 121 ± 3 |
| C/C=C(/N=N)OC.O=C=O | -30 ± 3 | 168 ± 3 |
| CC(C)C(=O)/N=N/C(=O)O | -86 ± 3 | 312 ± 3 |

From COC1=C(C)[C]S[SiH2]1

| product | reaction energy (kJ/mol) | barrier (kJ/mol) |
|---|---|---|
| COC1[SiH]=[S+][C-]=C1C | 77 ± 2 | 158 ± 2 |
| CO[SiH2]C1=C(C)C1=S | -129 ± 2 | 251 ± 4 |

From CSN(C)C=O

| product | reaction energy (kJ/mol) | barrier (kJ/mol) |
|---|---|---|
| C/N=C/O.C=S | 121 ± 2 | 193 ± 2 |
| C/N=C/OSC | 95 ± 2 | 212 ± 2 |
| C/N=C\O.C=S | 136 ± 2 | 244 ± 2 |
| C=S.CNC=O | 73 ± 2 | 283 ± 2 |

From CN[C@H](O)[C@](C)(Cl)NC

| product | reaction energy (kJ/mol) | barrier (kJ/mol) |
|---|---|---|
| CNC(O)/C(C)=[NH+]/C.[Cl-] | 17 ± 3 | 53 ± 3 |
| CNC(O)/C(C)=[NH+]\C.[Cl-] | 42 ± 3 | 77 ± 3 |
| C=C(NC)C(O)NC.Cl | 72 ± 3 | 95 ± 3 |
| CNC(C)(NC)C(O)Cl | 31 ± 3 | 165 ± 3 |
| CN.CNC(C)(Cl)C=O | 58 ± 3 | 182 ± 3 |
| C/N=C\C(C)(Cl)NC.O | 91 ± 3 | 285 ± 3 |

From CCC(F)C#COC=C=NO

| product | reaction energy (kJ/mol) | barrier (kJ/mol) |
|---|---|---|
| CCC(F)C#CO/C=C/N=O | -35 ± 3 | 217 ± 3 |
| CCC(F)C#COCC#[N+][O-] | -43 ± 3 | 240 ± 3 |
| C/C=C/C#COC=C=NO.F | 39 ± 3 | 257 ± 3 |
| ON=C=COC1=CC(F)CC1 | -187 ± 3 | 266 ± 9 |

From CC(=O)C1(C(N)=O)OCS1

| product | reaction energy (kJ/mol) | barrier (kJ/mol) |
|---|---|---|
| C=O.CC(=O)C(=S)C(N)=O | 55 ± 3 | 163 ± 3 |
| CC(=O)C1(C(=N)O)OCS1 | 59 ± 3 | 215 ± 3 |
| C[C@]1(O)NC(=O)[C@]12OCS2 | 58 ± 3 | 232 ± 3 |
| C=C(O)C1(C(N)=O)OCS1 | 28 ± 3 | 296 ± 3 |

From C=COC(C)(N)NN

| product | reaction energy (kJ/mol) | barrier (kJ/mol) |
|---|---|---|
| CC(=N)NN.CC=O | -17 ± 2 | 82 ± 2 |
| C=CO.CC(=N)NN | 22 ± 2 | 113 ± 2 |

From C[C@H](N)[C@H](N)Br

| product | reaction energy (kJ/mol) | barrier (kJ/mol) |
|---|---|---|
| CC(N)C=[NH2+].[Br-] | 59 ± 2 | 79 ± 2 |
| C[C@@H]1[NH2+][C@@H]1N.[Br-] | 156 ± 2 | 158 ± 2 |
| CC([NH3+])[C-](N)Br | 263 ± 2 | 288 ± 2 |
| C/C(N)=C/[NH3+].[Br-] | 26 ± 2 | 312 ± 2 |
| C=CC(N)Br.N | 86 ± 2 | 315 ± 2 |

From O=COC1=CC(Cl)O1

| product | reaction energy (kJ/mol) | barrier (kJ/mol) |
|---|---|---|
| O=COC(=O)/C=C/Cl | -137 ± 2 | 75 ± 2 |
| O=C[C@H]1C(=O)O[C@@H]1Cl | -108 ± 2 | 159 ± 2 |
| O=COC1(Cl)C=CO1 | 11 ± 2 | 242 ± 2 |
| C#COC=O.O=CCl | 101 ± 2 | 287 ± 2 |

From C/[N+](=C/CC(=O)O)[B-](F)(F)F

| product | reaction energy (kJ/mol) | barrier (kJ/mol) |
|---|---|---|
| C=C[NH+](C)[B-](F)(F)F.O=C=O | 9 ± 3 | 172 ± 3 |
| CN(B(F)F)C(F)CC(=O)O | 85 ± 3 | 202 ± 3 |
| C/[N+](=C/C=C(O)O)[B-](F)(F)F | 54 ± 3 | 272 ± 3 |
| CN(/C=C/C#[O+])[B-](F)(F)F.O | 129 ± 3 | 298 ± 3 |
| C/C=[N+](/C)[B-](F)(F)F.O=C=O | -28 ± 3 | 316 ± 3 |